[1,3] hydrogen shift, calculated (gas phase, no zero-point energy; closed-shell steps only)

barrier in kJ/mol
C#CC/C([O-])=C/c1ccc(Cl)cc1>>[CH-]=C=C/C(O)=C/c1ccc(Cl)cc1  187 ± 4
C=CC/C=C(\C)[O-]>>C=CC/C=C(\[CH2-])O  193 ± 1
CO/C(=C\Br)NC(C)=C=O>>CO/C(CBr)=N\C(C)=C=O  206 ± 3
C=C([O-])CF>>C=C(O)[CH-]F  210 ± 2
C/C([O-])=C/c1ccccc1>>C=C(O)[CH-]c1ccccc1  225 ± 2
C=C([O-])CCCO>>C=C(O)[CH-]CCO  228 ± 1
CNCOC(C)=C=NN>>CNCO/C(C)=C\N=N  245 ± 3
C=C([O-])COC>>[CH-]=C(O)COC  255 ± 1
C=C([O-])CCOC>>[CH-]=C(O)CCOC  259 ± 1
C=C([O-])COC(F)(F)F>>[CH-]=C(O)COC(F)(F)F  262 ± 3
CC(=O)/C=C(\C)[O-]>>C=C([O-])CC(C)=O  298 ± 2
CC(O)C(=O)P(C)C>>C/C(O)=C(\O)P(C)C  299 ± 2
NC1=C(CS)OCC1>>N=C1CCOC1CS  301 ± 2
O=C=C=C1SCCC1=O>>O=C=C=C1SCC=C1O  304 ± 3
CNCOC(C)=O>>C=C(O)OCNC  324 ± 2